Calculated barriers (gas phase, electronic energies; relative to separate molecules)

**C=CC(=C)C.OB(O)CF**
1. C=CC(C)(C)C(F)B(O)O; Ea = 51.5 ± 2.1 kcal/mol  (addition)
2. C=C(C)[C@@H](C)[C@@H](F)B(O)O; Ea = 52.3 ± 2.1 kcal/mol  (addition)
3. CC(C)=CCC(F)B(O)O; Ea = 52.6 ± 2.1 kcal/mol  (addition)
4. C=CC(C)COB(O)CF; Ea = 67.1 ± 0.7 kcal/mol  (addition)
**C#[N+][O-].FCc1ccccc1**
1. FC[C@@]12C=CC=C[C@@H]1ON=C2; Ea = 21.6 ± 0.8 kcal/mol  (cycloaddition)
2. [O-][N+]1=C[C@H]2C=C[C@]1(CF)C=C2; Ea = 37.6 ± 0.8 kcal/mol  ([4+2] cycloaddition)
3. [O-][N+]1=C[C@@]2(CF)C=CC=C[C@@H]12; Ea = 40.1 ± 2.2 kcal/mol  (cycloaddition)
4. [O-][N+]1=C[C@@H]2C=C(CF)C=C[C@@H]21; Ea = 40.7 ± 2.2 kcal/mol  ([2+2] cycloaddition)
5. [O-][N+]#CC1C=CCC=C1CF; Ea = 46.8 ± 0.8 kcal/mol  (addition)